Calculated reactions, lowest barriers found (gas phase, electronic energies; reactants and products apart; machine-learned potential, ±0.7 kcal/mol)

COC(=O)OC.O=[N+]([O-])O
1. COC(O)(OC)O[N+](=O)[O-]; ΔE +9.2 kcal/mol, barrier 14.7 kcal/mol  (addition)
2. COC1(OC)OO1.O=NO; ΔE +64.2 kcal/mol, barrier 79.3 kcal/mol